Lowest calculated barriers found (gas phase, no zero-point energy; reactants and products apart; closed-shell steps only)

**C=COCC(C)=C=S**
  CC1=C([S-])CC=[O+]C1   reaction energy 14 ± 1 kcal/mol   barrier 16 ± 1 kcal/mol  (ring closure (ring of 6))
  C=C1OCC(C)=C1S   reaction energy -28 ± 1 kcal/mol   barrier 45 ± 1 kcal/mol
  C=C(C)C=S.C=C=O   reaction energy -1 ± 1 kcal/mol   barrier 53 ± 1 kcal/mol  (loss of ketene)
**N=C1C2=NC1C(=C=O)CC2**
  N=C=C1CCC(=C=O)C=N1   reaction energy -46 ± 1 kcal/mol   barrier 16 ± 1 kcal/mol  (ring opening)
**CCBS.O=C=C(F)CP**
  CC[BH-](S)C(F)(C#[O+])CP   reaction energy 5 ± 1 kcal/mol   barrier 8 ± 1 kcal/mol  (addition)
  CCBSC(=O)C(F)CP   reaction energy -38 ± 1 kcal/mol   barrier 32 ± 1 kcal/mol  (addition)
  CCB(S)C(P)C(F)=C=O.[H][H]   reaction energy 3 ± 1 kcal/mol   barrier 45 ± 1 kcal/mol
**C#CSC(F)=S.C=C(N)C(=C)Cl**
  NC1=C(Cl)CC=C(SC(F)=S)C1   reaction energy -69 ± 1 kcal/mol   barrier 17 ± 1 kcal/mol  ([4+2] cycloaddition)
  C#CSC(F)SCC(=N)C(=C)Cl   reaction energy -14 ± 1 kcal/mol   barrier 21 ± 1 kcal/mol  (addition)
  C=C(CC(=N)C(=C)Cl)SC(F)=S   reaction energy -42 ± 1 kcal/mol   barrier 23 ± 1 kcal/mol  (addition)
**C=CC(C)(S)Cl.N=CCN(O)Br**
  CC(S)(Cl)CCN/C=C/N(O)Br   reaction energy -20 ± 1 kcal/mol   barrier 44 ± 1 kcal/mol  (addition)
**CCPOC1=C(C)S1**
  CCP[O+]=C=C(C)[S-]   reaction energy 12 ± 1 kcal/mol   barrier 13 ± 1 kcal/mol  (ring opening)
  CC#CS[PH](=O)CC   reaction energy -45 ± 1 kcal/mol   barrier 24 ± 2 kcal/mol
  C=C=C(S)OPCC   reaction energy -10 ± 1 kcal/mol   barrier 41 ± 1 kcal/mol
**C1CC2(CCN2)CN1**
  [CH-]1C[NH2+]CC12CCN2   reaction energy 63 ± 1 kcal/mol   barrier 70 ± 1 kcal/mol  (hydrogen shift)
  NCCC1=CCNC1   reaction energy -9 ± 1 kcal/mol   barrier 82 ± 1 kcal/mol
  CCNCC1=NCC1   reaction energy 8 ± 1 kcal/mol   barrier 96 ± 1 kcal/mol
**CC[C@H](C)[C@@H](C)P**
  CC=P.CCCC   reaction energy 21 ± 1 kcal/mol   barrier 83 ± 1 kcal/mol
  C.CCC(C)C=P   reaction energy 17 ± 1 kcal/mol   barrier 89 ± 2 kcal/mol  (loss of methane)
**CC[C@H](N)[C@H](C)OC**
  C/C=C/C(C)OC.N   reaction energy 15 ± 1 kcal/mol   barrier 72 ± 1 kcal/mol  (loss of ammonia)
  CCC([NH3+])[C-](C)OC   reaction energy 71 ± 1 kcal/mol   barrier 74 ± 1 kcal/mol  ([1,3] hydrogen shift)
  C/C=C(/N)CC.CO   reaction energy 14 ± 1 kcal/mol   barrier 75 ± 1 kcal/mol  (loss of methanol)
  CC[C@H](NC)[C@H](C)O   reaction energy -4 ± 1 kcal/mol   barrier 79 ± 1 kcal/mol
**C/C(=C/CO)P(C)N**
  C[C@H]([C@@H]1CO1)P(C)N   reaction energy 11 ± 1 kcal/mol   barrier 71 ± 1 kcal/mol
  C=C=C(C)P(C)N.O   reaction energy 18 ± 1 kcal/mol   barrier 79 ± 1 kcal/mol  (loss of water)
  CP1NC1(C)CCO   reaction energy 11 ± 1 kcal/mol   barrier 81 ± 1 kcal/mol
**C=C=C(SCF)C(O)SC**
  C=C/C(=C/O)SCF.C=S   reaction energy 7 ± 1 kcal/mol   barrier 39 ± 1 kcal/mol
  CC#CSCF.CSC=O   reaction energy 7 ± 1 kcal/mol   barrier 45 ± 1 kcal/mol
  CC#CC(O)SC.FC=S   reaction energy 18 ± 1 kcal/mol   barrier 46 ± 1 kcal/mol
  C=C=C(C=O)SCF.CS   reaction energy 12 ± 1 kcal/mol   barrier 48 ± 1 kcal/mol  (loss of methanethiol)
  C=CC(C=O)(SC)SCF   reaction energy -17 ± 1 kcal/mol   barrier 48 ± 1 kcal/mol
**C=C(/C=C/[SiH3])/C(=C/OC)SC**
  CO/C=C(\SC)C1=CC([SiH3])C1   reaction energy 6 ± 1 kcal/mol   barrier 44 ± 1 kcal/mol  (ring closure (ring of 4))
  C#C[SiH3].C=C=C(COC)SC   reaction energy 49 ± 1 kcal/mol   barrier 75 ± 1 kcal/mol